Calculated relative energies of isomers, kJ/mol (gas phase, electronic energies; best shapes found; from a machine-learned potential, ±3 kJ/mol)

isomer,energy
C=NCC(C)(O)C(C)=N,0
CC1=NN(C)CC1(C)O,9
CC(=O)/C(C)=N\N(C)C,74
C[C@H]1N=[N+](C)C[C@]1(C)[O-],229

isomer,energy
CC(C)(NC(O)=S)C(=O)O,0
CC1(C)NC(O)(S)OC1=O,57
CC(C)(/N=C(\O)S)C(=O)O,73

isomer,energy
B/C=C(O)/C(CC)=[NH+]/[O-],0
BC/C(O)=C(\CC)N=O,51
CC/C(=N\O)C1(O)BC1,98
CC[C@H](N=O)[C@@]1(O)BC1,177

isomer,energy
CN1COCS1,0
C=NSCOC,44
C=[N+]([S-])COC,78